Addition, calculated (gas phase, no zero-point energy; relative to separate molecules; closed-shell steps only; machine-learned potential, ±0.8 kcal/mol)

reaction energy in kcal/mol
- C#COB(C)O.C=C1CN1C → C=C1C(C[C]OB(C)O)N1C: 11.4
- FC1N=CNO1.O=C1SNC1=S → O=C1SN[C@@H]1SN1C=NO[C@@H]1F: -10.7
- C=CC[SiH2]C.CN=C=C(F)Cl → C=CC[Si@@H](C)[C@](F)(Cl)/C=N/C: -51.4
- FC#C/C=C/S.O=C1CC12BO2 → O=C1CC12OB2C(F)=C=CCS: -47.1
- CSC(C)(O)Cl.O=C(O)Br → CSC(C)(Cl)OC(O)(O)Br: 5.6
- C=C(N)C(N)=O.C=CO[SiH2]C → C=C(NCCO[SiH2]C)C(N)=O: -15.4
- CPCCS.S=CC1=CS1 → CPCCSS/C=C1\CS1: -49.9
- CS/C(S)=C/S.Cc1coc(Br)c1 → CS[C@@](S)(C=S)[C@]1(Br)CC(C)=CO1: -10.4
- CNOC#CO.N/C=N/C[SiH3] → CNOC(=C=O)C(N)NC[SiH3]: -45.5
- CC#CCBO.Oc1cnco1 → CC#C[C@@H](BO)[C@@]1(O)C=NCO1: -7.5
- C=C1CPN1C.OC/C=C\NBr → CN1PC[C@@]1(C)[C@@H](/C=N/Br)CO: -31.2
- N#CC(=O)SO.OCC1(O)C=N1 → N=C(OC1(CO)C=N1)C(=O)SO: -14.1
- CS/C(S)=C/S.Cc1coc(Br)c1 → CS/C(=C/S)SC1(Br)C=C(C)CO1: -13.8
- C/C=N/CC#N.C=C(NC)NN → C/C=N/CC(=N)C/C(=N/N)NC: -20.5
- N=CCC(=N)F.O=CCC#CF → N=C/C=C(\F)N/C(=C/F)CC=O: -44.9
- C#COC(=C)F.C/C=N\C1CS1 → C#CO[C@@H](F)C[C@H](C)/N=C1/CS1: -28.3
- C=CP(C)C=S.O/C(F)=C/CS → CC(SC/C=C(/O)F)P(C)C=S: -26.5
- C#CC(=N)C=N.CCN(C)[SiH3] → CN([SiH3])CC/C=C\C(=N)C=N: -37.0
- CC#CCBO.Oc1cnco1 → C=C=C(CBO)N1C=C(O)OC1: 13.5
- CB(P)OC=S.CPC(C)CF → CB(P)O[C@@H](S)CP[C@H](C)CF: -18.5
- FC1C=CN=C1.O=C[SiH2]Cl → O[C@@H]([SiH2]Cl)[C@H]1C=C(F)C=N1: -30.1
- O=C1ONC1O.S=C(Br)C1CP1 → O=C1ON[C@@H]1O[C@@](S)(Br)[C@@H]1CP1: -6.7
- COC(O)CP.NOC(=O)SN → CO[C@@H](O)CP[C@](O)(ON)SN: -0.3
- CC1OC=C1O.N=C/C(O)=C\F → C[C@@H]1O[C@@H]([C@](O)(C=N)CF)C1=O: -51.1
- C[C@@H]1[C@H](C)[C@H]1S.[SiH3]C#CC=S → C[C@@H]1[C@H](C)[C@H]1S/C([SiH3])=C/C=S: -37.8